Substituent effects on [R]NC(C)=O with hydrogen chloride (addition), calculated (electronic energies, gas phase; relative to separate molecules; lowest routes found; machine-learned potential)

R = 4-methoxyphenyl: COc1ccc(NC(C)=O)cc1.Cl → COc1ccc(NC(C)(O)Cl)cc1

| R | barrier (kcal/mol) | reaction energy (kcal/mol) |
|---|---|---|
| methyl | 10.4 ± 0.4 | 4.8 ± 0.4 |
| propargyl | 11.7 ± 0.6 | 4.7 ± 0.6 |
| dimethylamino | 12.2 ± 0.6 | -0.4 ± 0.6 |
| dimethylphosphino | 13.0 ± 0.6 | 4.1 ± 0.6 |
| methoxymethyl | 13.0 ± 0.6 | 5.3 ± 0.6 |
| H | 13.6 ± 0.3 | 3.9 ± 0.3 |
| 4-methoxyphenyl | 13.9 ± 0.9 | 6.0 ± 0.9 |
| 2-hydroxyethyl | 14.9 ± 0.6 | 5.7 ± 0.6 |
| chloromethyl | 15.5 ± 0.5 | 5.4 ± 0.5 |
| methylsulfonyl | 17.1 ± 0.6 | -0.8 ± 0.6 |
| 4-pyridyl | 17.6 ± 0.8 | 5.1 ± 0.8 |